Loss of acetone: 4 computed examples (gas phase, no zero-point energy; products apart; closed-shell steps only)

reaction energy in kJ/mol
CC(C)OC(C)(C)O → CC(C)=O.CC(C)O: 41 ± 1
CC(C)(O)N(CCN)CCO → CC(C)=O.NCCNCCO: 43 ± 3
CC(C)(O)/C(C=S)=C/F → CC(C)=O.FC=C=CS: 129 ± 3
C=NC(C)(C)OCCl → C=NCCl.CC(C)=O: 15 ± 2